Reactions found by calculation (gas phase, no zero-point energy; products apart; closed-shell steps only)

reactant: C1=C([CH:2]([CH3:1])[OH:3])CCOC1
product: C1=C([CH:2]=[CH2:1])CCOC1.[OH2:3]
bonds: broken C1–H4, C2–O3; formed O3–H4
barrier: 72.9 ± 0.4 kcal/mol
reaction energy: 10.8 ± 0.4 kcal/mol

reactant: C1=C([CH:2]([CH3:1])[OH:3])CCOC1
product: C1=C([CH:2]=[O:3])CCOC1.[CH4:1]
bonds: broken C1–C2, O3–H4; formed C1–H4
barrier: 88.8 ± 0.4 kcal/mol
reaction energy: 7.2 ± 0.4 kcal/mol

reactant: CC(COC(=O)O)[O:1][CH2:2][SH:3]
product: CC(COC(=O)O)[OH:1].[CH2:2]=[S:3]
bonds: broken O1–C2, S3–H4; formed O1–H4
barrier: 41.2 ± 0.7 kcal/mol
reaction energy: 19.7 ± 0.7 kcal/mol

reactant: C[CH:1](OCS)[CH2:2][O:3]C(O)=[O:4]
product: C[C:1](OCS)=[CH2:2].OC(=[O:3])[OH:4]
bonds: broken C1–H5, C2–O3; formed O4–H5
barrier: 56.3 ± 0.7 kcal/mol
reaction energy: 11.4 ± 0.7 kcal/mol

reactant: CC(C[O:1][C:2](=O)O)OC[SH:3]
product: CC(C[OH:1])OC[S:3][C:2](=O)O
bonds: broken O1–C2, S3–H4; formed O1–H4, C2–S3
barrier: 58.5 ± 0.7 kcal/mol
reaction energy: 6.2 ± 0.7 kcal/mol

reactant: O=C(O)OC[CH:2]([CH3:1])[O:3]CS
product: O=C(O)OC[CH:2]=[CH2:1].SC[OH:3]
bonds: broken C1–H4, C2–O3; formed O3–H4
barrier: 70.2 ± 0.7 kcal/mol
reaction energy: 19.6 ± 0.7 kcal/mol